Computed reactions, easiest found (electronic energies, gas phase; products apart; closed-shell steps only; machine-learned potential)

Start: CC[C@H]1[C@H](C)CCS[C@@H]1C

| product | reaction energy (eV) | barrier (eV) |
|---|---|---|
| C/C=C(\CC)C(C)CCS | 0.82 ± 0.03 | 3.46 ± 0.09 |

* * *

Start: CC(=O)OC1CSCS1

| product | reaction energy (eV) | barrier (eV) |
|---|---|---|
| C1=CSCS1.CC(=O)O | 0.58 ± 0.03 | 2.07 ± 0.03 |
| CC(=O)O/C=C\SCS | 0.83 ± 0.03 | 3.12 ± 0.03 |
| C=C(O)OC1CSCS1 | 1.17 ± 0.03 | 3.26 ± 0.03 |
| C=C=O.OC1CSCS1 | 1.57 ± 0.03 | 3.29 ± 0.03 |
| C=S.CC(=O)OC1CS1 | 1.95 ± 0.03 | 3.35 ± 0.09 |

* * *

Start: CSC(C)(O)Cl

| product | reaction energy (eV) | barrier (eV) |
|---|---|---|
| CSC(C)=O.Cl | -0.08 ± 0.02 | 0.93 ± 0.02 |
| C=C(O)SC.Cl | 0.87 ± 0.02 | 1.50 ± 0.02 |
| CC(=O)Cl.CS | 0.24 ± 0.02 | 1.95 ± 0.02 |